Easiest reactions found, calculated (gas phase, electronic energies; reactants and products apart; closed-shell steps only)

Reactions of COc1ccc(C=C=O)cc1.NO

| product | barrier (kcal/mol) | reaction energy (kcal/mol) | kind |
|---|---|---|---|
| COc1ccc(CC(=O)ON)cc1 | 38.2 ± 0.9 | -37.1 ± 0.9 | addition |
| COC1=CC=C(C=C=O)C(NO)C1 | 67.8 ± 0.9 | 13.5 ± 0.9 | addition |


Reactions of O=C=Cc1ccc(F)cc1.O=CO

| product | barrier (kcal/mol) | reaction energy (kcal/mol) | kind |
|---|---|---|---|
| O=CO/C(O)=C/c1ccc(F)cc1 | 8.5 ± 0.9 | -9.6 ± 0.9 | addition |
| O=COCc1ccc(F)cc1.[C-]#[O+] | 46.3 ± 0.9 | -11.5 ± 0.9 |  |
| O=C(O)C(=O)/C=C1/C=CC(F)=CC1 | 56.2 ± 0.9 | 1.3 ± 0.9 | addition |


Reactions of COc1ccc(C=C=O)cc1.S

| product | barrier (kcal/mol) | reaction energy (kcal/mol) | kind |
|---|---|---|---|
| COc1ccc(CC(=O)S)cc1 | 33.9 ± 0.8 | -28.7 ± 0.8 | addition |
| COc1ccc(/C=C(\O)S)cc1 | 35.6 ± 0.8 | -14.7 ± 0.8 | addition |
| COC1=CC=C(C=C=O)C(S)C1 | 53.0 ± 0.9 | 7.0 ± 0.8 | addition |
| COC1=CC/C(=C/C(=O)S)C=C1 | 56.1 ± 0.8 | -2.4 ± 0.8 | addition |


Reactions of F.O=C=CCF

| product | barrier (kcal/mol) | reaction energy (kcal/mol) | kind |
|---|---|---|---|
| O=C(F)CCF | 29.9 ± 0.4 | -30.8 ± 0.4 | addition |
| O/C(F)=C/CF | 41.0 ± 0.4 | -7.4 ± 0.4 | addition |
| O/C(F)=C\CF | 41.5 ± 0.4 | -8.5 ± 0.4 | addition |
| FCCF.[C-]#[O+] | 53.4 ± 0.4 | -9.9 ± 0.4 |  |


Reactions of CC(=O)O/C=C/N(C)C.CS

| product | barrier (kcal/mol) | reaction energy (kcal/mol) | kind |
|---|---|---|---|
| CSC(CN(C)C)OC(C)=O | 52.8 ± 2.1 | -20.2 ± 0.8 | addition |


Reactions of C#CC=C=O.S

| product | barrier (kcal/mol) | reaction energy (kcal/mol) | kind |
|---|---|---|---|
| C=C=CC(=O)S | 28.7 ± 0.5 | -32.5 ± 0.4 | addition |
| C#C/C=C(/O)S | 33.4 ± 0.4 | -15.9 ± 0.4 | addition |
| C#CCC(=O)S | 34.8 ± 0.5 | -28.3 ± 0.4 | addition |
| O=C1C=C1CS | 41.8 ± 0.4 | -11.2 ± 0.4 |  |
| C=C(S)C=C=O | 43.4 ± 0.5 | -35.6 ± 0.4 | addition |


Reactions of CN.O=C=CCO

| product | barrier (kcal/mol) | reaction energy (kcal/mol) | kind |
|---|---|---|---|
| CN.OC1=CCO1 | 17.8 ± 0.5 | 16.6 ± 0.5 |  |
| CNC(=O)CCO | 32.2 ± 0.5 | -46.0 ± 0.5 | addition |


Reactions of C/C=C/N(C)C.S

| product | barrier (kcal/mol) | reaction energy (kcal/mol) | kind |
|---|---|---|---|
| CCC(S)N(C)C | 21.3 ± 0.5 | -18.1 ± 0.5 | addition |
| CC(S)CN(C)C | 54.9 ± 0.5 | -17.5 ± 0.5 | addition |
| C/C=C/NC.CS | 64.7 ± 0.5 | -0.2 ± 0.5 |  |


Reactions of Br.C#CCC=C=O

| product | barrier (kcal/mol) | reaction energy (kcal/mol) | kind |
|---|---|---|---|
| C#CCCC(=O)Br | 13.2 ± 0.5 | -31.7 ± 0.5 | addition |
| OC1=CC/C1=C/Br | 41.1 ± 0.5 | -23.2 ± 0.6 |  |
| C=C(Br)CC=C=O | 48.5 ± 0.5 | -33.6 ± 0.5 | addition |


Reactions of C=C=O.CO

| product | barrier (kcal/mol) | reaction energy (kcal/mol) | kind |
|---|---|---|---|
| C=C(O)OC | 30.6 ± 0.2 | -15.5 ± 0.2 | addition |
| COC(C)=O | 35.6 ± 0.2 | -41.5 ± 0.2 | addition |
| CC(=O)CO | 61.3 ± 0.2 | -32.1 ± 0.2 | addition |
| CCC(=O)O | 64.4 ± 2.0 | -51.9 ± 0.2 |  |
| C=C(O)CO | 76.9 ± 0.2 | -19.0 ± 0.2 | addition |


Reactions of COC(=O)C=C=O.O=CO

| product | barrier (kcal/mol) | reaction energy (kcal/mol) | kind |
|---|---|---|---|
| COC(=O)CC(=O)OC=O | 16.9 ± 0.4 | -17.8 ± 0.4 | addition |
| CO.O=C=CC(=O)OC=O | 25.3 ± 0.4 | 17.8 ± 0.4 |  |


Reactions of CC[C@@H](N)[C@H](C)N

| product | barrier (kcal/mol) | reaction energy (kcal/mol) | kind |
|---|---|---|---|
| C/C=C/C(C)N.N | 71.5 ± 0.5 | 14.2 ± 0.5 | loss of ammonia |
| CCC([NH3+])[C-](C)N | 73.2 ± 0.5 | 69.7 ± 0.5 | [1,3] hydrogen shift |
| C=CC(N)CC.N | 73.9 ± 0.5 | 16.6 ± 0.5 | loss of ammonia |
| C.CCC(N)C=N | 86.0 ± 2.1 | 15.4 ± 0.5 | loss of methane |
| CCC=N.CCN | 102.9 ± 0.5 | 20.0 ± 0.5 |  |
| CC.CC(N)C=N | 104.3 ± 0.5 | 17.4 ± 0.5 | loss of ethane |
| CCC(C)C(N)N | 110.1 ± 0.5 | -1.5 ± 0.5 |  |